Easiest reactions found, calculated (gas phase, electronic energies; machine-learned potential)

reaction, barrier, reaction energy (kJ/mol)
N=C=C1NC[O+]1[BH-]1CC1C1CC1>>C=[NH+]C(=C=N)O[BH-]1CC1C1CC1,80 ± 4,-59 ± 4
FC(=S)C1=NC1CCl>>FC([S-])=C=[N+]=CCCl,182 ± 3,21 ± 2
FC(=S)C1=NC1CCl>>FC(S)=C=N/C=C/Cl,189 ± 2,15 ± 2
FC(=S)C1=NC1CCl>>FC(=S)C1=NCC1Cl,207 ± 9,-61 ± 2
FC(=S)C1=NC1CCl>>C=C/N=C(/Cl)C(F)=S,226 ± 2,-70 ± 2
FC(=S)C1=NC1CCl>>F/C(S)=C1N=C\1CCl,300 ± 3,73 ± 2
CN1[C@H](N=S)[C@]2(N)C[C@H]12>>C=N[C@H]1C[C@@]1(N)/C=N/S,114 ± 9,-134 ± 9
CN1[C@H](N=S)[C@]2(N)C[C@H]12>>C/N=C/C/C(N)=C/N=S,122 ± 9,-176 ± 9
CN1[C@H](N=S)[C@]2(N)C[C@H]12>>C/N=C/C1(N)C=NSC1,126 ± 9,-243 ± 9
CN1[C@H](N=S)[C@]2(N)C[C@H]12>>CN1/C(=N/S)[C@]2(N)C[C@H]12,199 ± 9,-107 ± 9
C=C1OC2=NCOC1N2>>C=NC(=N)OC(=C)C=O,96 ± 3,-153 ± 3
O=C1CN[C@H]2C[C@@H]1OC(F)=N2>>C=CC(=O)CN/C=N\C(=O)F,191 ± 3,-6 ± 3
O=C1CN[C@H]2C[C@@H]1OC(F)=N2>>N=C(F)OC1CC=NCC1=O,284 ± 3,32 ± 3
O=C1CN[C@H]2C[C@@H]1OC(F)=N2>>O[C@]12CN1[C@H]1C[C@@H]2OC(F)=N1,292 ± 3,100 ± 3
O=C1CN[C@H]2C[C@@H]1OC(F)=N2>>O=C1C=CC(NC(=O)F)NC1,299 ± 3,-61 ± 3
O=C1CN[C@H]2C[C@@H]1OC(F)=N2>>O=C1CN2[C@H]3C[C@@H]1O[C@]2(F)N3,349 ± 3,63 ± 3
O=C=C=C1OCNC1=O>>C=NC(=O)C(O)=C=C=O,213 ± 3,71 ± 3
O=C=C=C1OCNC1=O>>O=C=C=C1OCN=C1O,223 ± 3,18 ± 3
O=C=C=C1OCNC1=O>>O=C=C=COCN=C=O,395 ± 3,44 ± 3